Computed barriers and reaction energies (electronic energies, gas phase; reactants and products apart; closed-shell steps only; from a machine-learned potential)

reactant: CCCO[CH2:1][O:2][C:3](F)(F)[F:4]
product: CCCO[CH2:1][F:4].F[C:3](F)=[O:2]
bonds: broken C1–O2, C3–F4; formed C1–F4
reaction energy: 36 ± 3 kJ/mol
barrier: 208 ± 3 kJ/mol

reactant: CC[CH2:1][O:2][CH2:3]OC(F)(F)F
product: CC[CH3:1].FC(F)(F)O[CH:3]=[O:2]
bonds: broken C1–O2, C3–H4; formed C1–H4
reaction energy: -12 ± 3 kJ/mol
barrier: 358 ± 3 kJ/mol

reactant: CO[CH2:1][Br:2].[ClH:3]
product: CO[CH2:1][Cl:3].[BrH:2]
bonds: broken C1–Br2, Cl3–H4; formed C1–Cl3, Br2–H4
reaction energy: 8 ± 2 kJ/mol
barrier: 128 ± 2 kJ/mol

reactant: BrC[O:2][CH3:1].[ClH:3]
product: BrC[OH:2].[CH3:1][Cl:3]
bonds: broken C1–O2, Cl3–H4; formed C1–Cl3, O2–H4
reaction energy: -11 ± 2 kJ/mol
barrier: 249 ± 2 kJ/mol

reactant: C[O:1][CH2:2]Br.[ClH:3]
product: Br[CH2:2][Cl:3].C[OH:1]
bonds: broken O1–C2, Cl3–H4; formed O1–H4, C2–Cl3
reaction energy: 20 ± 2 kJ/mol
barrier: 252 ± 2 kJ/mol

reactant: CC(C)(C)C[O:2][CH2:1][NH2:3]
product: CC(C)(C)C[OH:2].[CH2:1]=[NH:3]
bonds: broken C1–O2, N3–H4; formed O2–H4
reaction energy: 82 ± 2 kJ/mol
barrier: 248 ± 2 kJ/mol

reactant: CC(C)(C)[CH2:3][O:2][CH2:1][NH2:4]
product: CC(C)(C)[CH:3]=[O:2].[CH2:1]=[NH:4].[H:5][H:6]
bonds: broken C1–O2, C3–H5, N4–H6; formed H5–H6
reaction energy: 182 ± 2 kJ/mol
barrier: 301 ± 2 kJ/mol

reactant: CC(C)(C)[CH2:3][O:2][CH2:1][NH2:4]
product: CC(C)(C)[CH2:3][NH2:4].[CH2:1]=[O:2]
bonds: broken C1–N4, O2–C3; formed C3–N4
reaction energy: 71 ± 2 kJ/mol
barrier: 320 ± 2 kJ/mol

reactant: C=CCC[O:1][CH3:2].C[P:3](C)C
product: C=CCC[O:1][P:3](C)(C)(C)[CH3:2]
bonds: broken O1–C2; formed O1–P3, C2–P3
reaction energy: -22 ± 3 kJ/mol
barrier: 296 ± 3 kJ/mol

reactant: COCC[CH:1]=[CH2:2].CP(C)[CH3:3]
product: COCC[CH:1]([CH3:2])[CH2:3]P(C)C
bonds: broken C3–H4; formed C1–C3, C2–H4
reaction energy: -97 ± 3 kJ/mol
barrier: 378 ± 3 kJ/mol

reactant: COCC[CH:1]=[CH2:2].CP(C)[CH3:3]
product: COCC[CH2:1][CH2:2][CH2:3]P(C)C
bonds: broken C3–H4; formed C1–H4, C2–C3
reaction energy: -92 ± 3 kJ/mol
barrier: 384 ± 3 kJ/mol